Loss of formaldehyde, calculated barrier and reaction energy (electronic energies, gas phase; products apart; closed-shell steps only; from a machine-learned potential)

barrier, reaction energy in eV
C=C(Cl)C(C)(O)OC>>C/C(O)=C(\C)Cl.C=O  2.04 ± 0.03  +0.43 ± 0.02
C=C(O)C(OC)B(C)[SiH2]CC>>C=O.CC[SiH2]B(C)/C=C(\C)O  2.21 ± 0.03  +0.11 ± 0.03
COC/C(Cl)=C/O>>C=C(Cl)CO.C=O  2.26 ± 0.02  +0.66 ± 0.02
CCC#CC(C)(F)OC>>C=O.CCC=C=C(C)F  2.34 ± 0.03  +0.90 ± 0.03
C=C(C)C1(CC)CON1>>C=O.CCC1=C(C)CN1  2.57 ± 0.03  -0.53 ± 0.03
CC1CCOCO1>>C=CCCO.C=O  3.60 ± 0.01  +1.38 ± 0.01